[4+2] cycloaddition, calculated (gas phase, electronic energies; relative to separate molecules; machine-learned potential, ±3 kJ/mol)

(barrier, reaction energy; kJ/mol)
- C#CC/C=C\C#N.C=CC=C → N#C/C=C\CC1=CCC=CC1: 99, -255
- C=P.N#C/C=C\C1CO1 → C1=C[C@@H]([C@H]2CO2)PCN=1: 116, 26
- C1=CCC=C1.C=CC/C=C/C#N → C=CC[C@@H]1[C@@H](C#N)[C@H]2C=C[C@@H]1C2: 70, -116
- N#C/C=C/C1CO1.c1ccoc1 → C1=C[C@@H]([C@H]2CO2)[C@@H]2OC=C[C@@H]2N=1: 180, 125
- C=P.CC/C=C\C#N → CCC1C=C=NPC1: 106, -8
- CC/C=C\C#N.c1cc[nH]c1 → CC[C@@H]1[C@H](C#N)[C@H]2C=C[C@@H]1N2: 102, -9